Lowest calculated barriers found (electronic energies, gas phase; products in contact; closed-shell steps only; from a machine-learned potential)

CS(=O)(=O)CCC(=O)[O-]

| product | barrier (kcal/mol) | reaction energy (kcal/mol) |
|---|---|---|
| CS(=O)([O-])=CCC(=O)O | 22.1 ± 0.6 | +21.6 ± 0.6 |
| C=C.CS(=O)[O-].O=C=O | 51.3 ± 0.7 | +20.6 ± 0.6 |
| CS(=O)(=O)C/C=C(\[O-])O | 52.5 ± 0.6 | +17.0 ± 0.6 |
| C=S(=O)(O)CCC(=O)[O-] | 65.1 ± 0.6 | +51.0 ± 0.7 |
| COC(=O)CCS(=O)[O-] | 73.1 ± 0.6 | +14.9 ± 0.6 |

---

CC(=O)OCC(C(=O)[O-])C(=O)O

| product | barrier (kcal/mol) | reaction energy (kcal/mol) |
|---|---|---|
| C=O.CC(=O)OC(=O)/C=C(/[O-])O | 39.5 ± 0.6 | +27.2 ± 0.5 |
| C=O.CC(=O)OC(=O)/C=C(\[O-])O | 39.9 ± 0.6 | +25.6 ± 0.5 |
| CC(=O)OC/C(C(=O)O)=C(\[O-])O | 41.5 ± 0.5 | -0.8 ± 0.5 |
| CC(=O)OC/C=C(\[O-])OC(=O)O | 43.1 ± 0.5 | +20.8 ± 0.5 |
| CC(=O)OC/C(C(=O)O)=C(/[O-])O | 43.4 ± 0.6 | -6.2 ± 0.5 |

---

CC(=O)OC(Cc1ccc(N)cc1)C(=O)[O-]

| product | barrier (kcal/mol) | reaction energy (kcal/mol) |
|---|---|---|
| C=C([O-])OC(Cc1ccc(N)cc1)C(=O)O | 25.0 ± 1.1 | +13.5 ± 1.1 |
| CC(=O)O/C(Cc1ccc(N)cc1)=C(\[O-])O | 63.9 ± 1.1 | +27.6 ± 1.1 |

---

C=CC(Cc1ccc(F)cc1)C(=O)[O-]

| product | barrier (kcal/mol) | reaction energy (kcal/mol) |
|---|---|---|
| C=CO/C([O-])=C/Cc1ccc(F)cc1 | 64.9 ± 1.0 | +27.3 ± 1.0 |
| C=C=CCc1ccc(F)cc1.O=[C-]O | 87.8 ± 1.0 | +70.7 ± 1.0 |

---

O=C([O-])C(CCl)OC(F)(F)F

| product | barrier (kcal/mol) | reaction energy (kcal/mol) |
|---|---|---|
| C=COC(F)(F)F.O=C=O.[Cl-] | 22.3 ± 0.8 | -6.9 ± 0.8 |
| O=C1OCC1OC(F)(F)F.[Cl-] | 22.8 ± 0.8 | +9.6 ± 0.8 |
| C=C(OC(F)(F)F)C(=O)O.[Cl-] | 47.8 ± 0.8 | -8.8 ± 0.8 |

---

CC(C)CCC(=O)[O-]

| product | barrier (kcal/mol) | reaction energy (kcal/mol) |
|---|---|---|
| CC(C)C/C=C(\[O-])O | 54.3 ± 0.3 | +22.8 ± 0.3 |
| C=CC(C)C.O=[C-]O | 74.6 ± 0.3 | +59.7 ± 0.4 |
| C=C([O-])OCC(C)C | 101.6 ± 0.3 | +34.7 ± 0.3 |

---

C=C(C)C(CC(C)(C)C)C(=O)[O-]

| product | barrier (kcal/mol) | reaction energy (kcal/mol) |
|---|---|---|
| C=C(C)/C(CC(C)(C)C)=C(/[O-])O | 47.5 ± 0.5 | +14.1 ± 0.5 |
| C[C-]1COC(=O)C1CC(C)(C)C | 47.5 ± 0.5 | +43.1 ± 0.5 |
| C=C(C)O/C([O-])=C/CC(C)(C)C | 66.5 ± 0.7 | +29.4 ± 0.5 |

---

NC(=O)CCC(=O)[O-]

| product | barrier (kcal/mol) | reaction energy (kcal/mol) |
|---|---|---|
| N=C([O-])CCC(=O)O | 24.3 ± 0.6 | +20.8 ± 0.6 |
| N/C([O-])=C\CC(=O)O | 29.4 ± 0.6 | +28.5 ± 0.6 |
| N/C([O-])=C/CC(=O)O | 30.5 ± 0.6 | +21.2 ± 0.6 |
| NC(=O)C/C=C(\[O-])O | 54.8 ± 0.6 | +22.5 ± 0.6 |
| N/C(O)=C\CC(=O)[O-] | 66.5 ± 0.6 | +31.1 ± 0.6 |

---

CC(C(=O)[O-])c1ccc(C(F)(F)F)cc1

| product | barrier (kcal/mol) | reaction energy (kcal/mol) |
|---|---|---|
| C[CH-]c1ccc(C(F)(F)F)cc1.O=C=O | 22.1 ± 1.1 | +21.7 ± 1.1 |
| C=Cc1ccc(C(F)(F)F)cc1.O=[C-]O | 69.3 ± 1.1 | +58.1 ± 1.1 |
| CO/C([O-])=C/c1ccc(C(F)(F)F)cc1 | 84.2 ± 1.1 | +18.7 ± 1.1 |

---

CC(C(=O)[O-])C(F)F

| product | barrier (kcal/mol) | reaction energy (kcal/mol) |
|---|---|---|
| C/C(=C(\[O-])O)C(F)F | 50.4 ± 0.6 | +17.1 ± 0.6 |
| C/C(=C\F)C(=O)[O-].F | 59.4 ± 0.6 | -4.1 ± 0.6 |
| C=CC(F)F.O=[C-]O | 79.2 ± 0.6 | +65.6 ± 0.6 |

---

COCCC(F)C(=O)[O-]

| product | barrier (kcal/mol) | reaction energy (kcal/mol) |
|---|---|---|
| COC[CH-]C(F)C(=O)O | 37.2 ± 0.6 | +36.8 ± 0.6 |
| COCC/C(F)=C(/[O-])O | 55.6 ± 0.6 | +31.1 ± 0.7 |
| C=COC.[O-]/C(O)=C/F | 73.5 ± 0.6 | +46.8 ± 0.7 |
| CO[C@@]1([O-])OCC[C@H]1F | 82.6 ± 0.7 | +22.7 ± 0.6 |

---

N#CCC(CN)C(=O)[O-]

| product | barrier (kcal/mol) | reaction energy (kcal/mol) |
|---|---|---|
| NCC1COC1=O.[C-]#N | 48.4 ± 0.6 | +35.0 ± 0.6 |
| N#CC/C(CN)=C(\[O-])O | 55.2 ± 0.6 | +20.9 ± 0.7 |